Calculated relative energies of isomers, kcal/mol (gas phase, electronic energies; best shapes found; from a machine-learned potential, ±0.5 kcal/mol)

| isomer | energy |
|---|---|
| C/C=N/C#CNC | 0 |
| C/C=N\[C]/C=N\C | 6 |
| C=[NH+][C-]=C=NCC | 27 |
| CN[C@]12[C]N1[C@@H]2C | 31 |